Lowest calculated barriers found (electronic energies, gas phase; reactants and products apart; ±2 kJ/mol)

product, barrier, reaction energy (kJ/mol)

# Br.N=C=NCC(F)F
N/C(Br)=N/CC(F)F	30	-88  (addition)
N=C(Br)NCC(F)F	57	-83  (addition)
Br.N#CNCC(F)F	304	-14  (hydrogen shift, carried by another molecule)

# Br.C=CCCN=C=N
C=CCCNC(=N)Br	43	-86  (addition)

# Br.C=CCN=C=N
C=CCNC(=N)Br	42	-88  (addition)
CC(Br)CN=C=N	131	-103  (addition)
N=C=NCCCBr	158	-97  (addition)
Br.C1=NCCCN=1	182	+90
C=CCBr.N=C=N	182	-15

# Cl.N#CCCN=C=N
N#CCCNC(=N)Cl	70	-79  (addition)
N=C=NCCC(=N)Cl	147	-12  (addition)

# Cl.N=C=NCO
N/C(Cl)=N/CO	18	-74  (addition)
N=C(Cl)NCO	67	-94  (addition)

# CS(=O)(=O)CN=C=N.Cl
CS(=O)(=O)CNC(=N)Cl	65	-87  (addition)